[1,5] hydrogen shift, calculated (gas phase, electronic energies; closed-shell steps only; machine-learned potential)

barrier, reaction energy in eV
CC#CC1=CNCC1(C)Cl | CC=C=C1C=NCC1(C)Cl | 3.94 ± 0.03 | -0.07 ± 0.03
C=N/C(C=O)=N\CC | C=NC(=C\O)/N=C/C | 3.83 ± 0.03 | 0.08 ± 0.02
O=C=N/N=C\CCO | O=C/N=N\C=C\CO | 2.31 ± 0.02 | 1.21 ± 0.02
C=CO/C(C)=C(\C)C#N | C=COC(=C)C(C)=C=N | 2.89 ± 0.03 | 1.18 ± 0.03
C=C(C)C1=C(O)CCC(S)=C1 | CC(C)=C1C=C(S)CCC1=O | 0.91 ± 0.03 | -0.42 ± 0.03
CC1=C(F)C=C=CCN1 | CC1NCC#CC=C1F | 2.38 ± 0.03 | 0.73 ± 0.03
C\N=C/C(/C=C/OC)=N\C | C=N/C=C(/C=C/OC)NC | 2.04 ± 0.03 | -0.06 ± 0.03
OC=C=C(F)BC1=NC1 | O/C=C\C(F)=[BH-]\C1=[N+]=C1 | 2.70 ± 0.03 | -0.13 ± 0.03
C=C=C(/C=N/C)SCC | C#C/C(=C\NC)SCC | 1.99 ± 0.03 | 0.03 ± 0.03
CC1=NN=C(N)CS1 | CC1N=NC(N)=CS1 | 2.51 ± 0.02 | 0.71 ± 0.02
O=NC#CC1CC=NO1 | ON=C=C=C1CC=NO1 | 2.26 ± 0.03 | -0.81 ± 0.03
C=C=C=C(NCN)NNC | CC#C/C(=N/CN)NNC | 1.81 ± 0.03 | -0.47 ± 0.03
C=CC(=N)S/C(O)=C(\Cl)CO | C=CC(=[NH2+])S/C([O-])=C(\Cl)CO | 1.46 ± 0.03 | 0.32 ± 0.03
C/N=C(/F)N=C=O | C=N/C(F)=N\C=O | 1.69 ± 0.02 | 0.75 ± 0.02
N#CC1(O)COCC1=O | [NH+]#CC1(O)COC=C1[O-] | 3.34 ± 0.09 | 2.76 ± 0.09